Calculated reactions, lowest barriers found (gas phase, no zero-point energy; products apart; ±0.5 kcal/mol)

Reactions of C=C(CCl)OC=O
  CC(=O)CCl.[C-]#[O+]   ΔE -5.0 kcal/mol, Ea = 44.0 kcal/mol
  O=CCC(=O)CCl   ΔE -2.8 kcal/mol, Ea = 51.7 kcal/mol
  C#CCCl.O=CO   ΔE 28.8 kcal/mol, Ea = 59.4 kcal/mol
  C=C=CCl.O=CO   ΔE 27.9 kcal/mol, Ea = 62.3 kcal/mol
  OC1C/C(=C/Cl)O1   ΔE 18.6 kcal/mol, Ea = 77.5 kcal/mol